Computed activation energies (gas phase, no zero-point energy)

Reactant: CON(C)/C(=C\F)C(N)=O
Product: C/N=C(/CF)C(N)=O.C=O
Barrier: 35.2 ± 0.9 kcal/mol

Reactant: CON(C)/C(=C\F)C(N)=O
Product: CON(C)/C(=C\F)C(=N)O
Barrier: 46.2 ± 0.7 kcal/mol

Reactant: CON(C)/C(=C\F)C(N)=O
Product: CO/[N+](C)=C(\CF)C(=N)[O-]
Barrier: 48.2 ± 0.7 kcal/mol

Reactant: CON(C)/C(=C\F)C(N)=O
Product: CN=C=CF.COC(N)=O
Barrier: 69.3 ± 2.1 kcal/mol